Computed reactions and their energies (electronic energies, gas phase; relative to separate molecules; ±0.8 kcal/mol)

{
  "reactant": "C#CC(=C)SN.C=C1NN2CC12",
  "reactions_kcal_mol": [
    {
      "product": "C#C[C@@H](CCC1=NN2C[C@H]12)SN",
      "reaction_energy": -23,
      "type": "addition"
    },
    {
      "product": "C#C[C@@](C)(CC1=NN2C[C@@H]12)SN",
      "reaction_energy": -26,
      "type": "addition"
    },
    {
      "product": "C=C(/[C-]=C\\[NH+]1C(=C)C2CN21)SN",
      "reaction_energy": 29,
      "type": "addition"
    },
    {
      "product": "NSC1=C=C[C@@]2(CC1)NN1C[C@H]12",
      "reaction_energy": -18,
      "type": "[4+2] cycloaddition"
    },
    {
      "product": "C=C=C(CC12CN1NC2=C)SN",
      "reaction_energy": -31,
      "type": "addition"
    }
  ]
}